Calculated reaction path (gas phase, no zero-point energy; ±3 kJ/mol)

CC1O/C(=N/O)C(O)=C1O → C[C@@H]1O/C(=N/O)[C@@H](O)C1=O

17
reactant, positions in Å
C 2.09 -1.22 0.42
C 0.95 -0.87 -0.51
O 1.03 0.52 -0.89
C -0.12 1.15 -0.54
N -0.22 2.39 -0.80
O -1.51 2.85 -0.35
C -1.02 0.20 0.10
O -2.25 0.46 0.60
C -0.40 -0.98 0.12
O -0.82 -2.16 0.61
H 2.04 -0.61 1.32
H 3.04 -1.03 -0.08
H 2.04 -2.27 0.69
H 1.01 -1.46 -1.42
H -1.47 3.78 -0.57
H -2.43 1.40 0.44
H -1.70 -2.04 0.98

17
transition state, 290 kJ/mol above the reactant
C 2.03 -1.40 0.43
C 0.91 -0.86 -0.42
O 1.06 0.57 -0.58
C -0.14 1.17 -0.41
N -0.22 2.42 -0.65
O -1.54 2.86 -0.34
C -1.14 0.19 -0.02
O -2.42 0.42 0.20
C -0.48 -1.04 0.15
O -1.00 -2.25 0.43
H 2.03 -0.91 1.40
H 2.99 -1.24 -0.05
H 1.87 -2.47 0.57
H 0.93 -1.31 -1.42
H -1.52 3.78 -0.61
H -2.56 1.38 0.11
H -0.55 -1.21 1.32

17
product, 14 kJ/mol relative to the reactant
C 1.98 -1.61 0.24
C 0.85 -0.99 -0.55
O 1.05 0.42 -0.68
C -0.04 1.11 -0.27
N -0.08 2.36 -0.46
O -1.28 2.86 0.12
C -1.07 0.23 0.39
O -2.35 0.32 -0.17
C -0.50 -1.16 0.12
O -1.02 -2.21 0.38
H 2.02 -1.18 1.24
H 2.93 -1.44 -0.26
H 1.81 -2.68 0.33
H 0.80 -1.42 -1.56
H -1.22 3.80 -0.07
H -2.59 1.26 -0.14
H -1.07 0.41 1.47

Bond lengths, start to saddle to product (Å; atoms in order): O10–H17 0.96, 1.45, 2.84; C7–H17 2.51, 2.02, 1.10


CC1OC=C(Br)SN(CN)O1 → CC=O.NC/N=[S+]/C(Br)=C\[O-] (retro-[5+2] cycloaddition)

20
reactant, positions in Å
C -2.47 0.43 -1.02
C -1.13 -0.22 -0.82
O -0.40 -0.01 -2.02
C 0.70 -0.77 -2.28
C 1.81 -0.78 -1.54
Br 3.31 -1.76 -2.16
S 2.03 0.11 -0.05
N 0.58 -0.41 0.72
C 0.67 -0.19 2.16
N 1.09 1.16 2.48
O -0.54 0.41 0.29
H -3.09 0.27 -0.14
H -2.34 1.49 -1.18
H -2.96 -0.01 -1.89
H -1.17 -1.29 -0.63
H 0.64 -1.32 -3.21
H 1.42 -0.89 2.53
H -0.31 -0.47 2.55
H 0.34 1.82 2.34
H 1.40 1.23 3.44

20
transition state, 113 kJ/mol above the reactant
C -2.67 0.34 -1.05
C -1.38 -0.17 -0.48
O -0.43 0.00 -2.09
C 0.64 -0.64 -2.36
C 1.75 -0.82 -1.55
Br 3.30 -1.63 -2.28
S 2.01 -0.11 -0.02
N 0.81 -0.66 0.86
C 0.84 -0.19 2.25
N 1.36 1.15 2.37
O -0.83 0.50 0.44
H -3.45 0.20 -0.30
H -2.57 1.40 -1.27
H -2.93 -0.21 -1.95
H -1.23 -1.26 -0.47
H 0.73 -1.06 -3.36
H 1.50 -0.88 2.78
H -0.18 -0.33 2.61
H 0.65 1.82 2.12
H 1.67 1.34 3.31

20
product, -11 kJ/mol relative to the reactant
C -2.82 1.13 -0.90
C -1.76 0.86 0.12
O -0.40 -0.99 -1.97
C 0.69 -1.26 -2.43
C 1.92 -1.36 -1.66
Br 3.50 -1.72 -2.62
S 2.17 -1.12 -0.05
N 0.81 -1.02 0.71
C 1.02 -0.59 2.11
N 1.41 0.80 2.13
O -1.19 1.73 0.75
H -3.73 0.62 -0.61
H -2.99 2.20 -0.99
H -2.50 0.70 -1.85
H -1.49 -0.20 0.27
H 0.83 -1.45 -3.51
H 1.79 -1.19 2.60
H 0.06 -0.80 2.60
H 0.64 1.37 1.79
H 1.63 1.09 3.07

Bond lengths, start to saddle to product (Å; atoms in order): C2–O3 1.42, 1.88, 3.10; N8–O11 1.45, 2.05, 3.39


C/C=C1/CC=C(O)OC1 → C=C1C[C@H](C(=O)O)[C@@H]1C ([3,3] sigmatropic shift)

19
reactant, positions in Å
C 2.31 -0.31 1.61
C 1.00 0.39 1.43
C -0.01 0.05 0.63
C -1.28 0.84 0.52
C -1.73 0.90 -0.91
C -1.12 0.19 -1.86
O -1.41 0.30 -3.17
O -0.12 -0.71 -1.66
C -0.01 -1.13 -0.29
H 2.42 -0.66 2.64
H 2.43 -1.16 0.96
H 3.13 0.38 1.42
H 0.86 1.29 2.03
H -2.06 0.39 1.14
H -1.12 1.85 0.92
H -2.54 1.55 -1.21
H -0.97 -0.43 -3.62
H 0.90 -1.72 -0.25
H -0.86 -1.78 -0.07

19
transition state, 161 kJ/mol above the reactant
C 2.33 0.25 1.08
C 0.88 0.57 1.02
C -0.15 -0.30 0.82
C -1.54 0.32 0.71
C -1.50 0.96 -0.64
C -1.14 0.11 -1.68
O -0.77 0.67 -2.87
O -1.06 -1.13 -1.53
C 0.00 -1.61 0.34
H 2.72 0.42 2.08
H 2.53 -0.79 0.80
H 2.88 0.91 0.41
H 0.61 1.60 1.22
H -2.29 -0.47 0.78
H -1.72 1.05 1.49
H -1.52 2.03 -0.77
H -0.61 -0.06 -3.46
H 0.96 -1.97 -0.00
H -0.79 -2.33 0.46

19
product, -43 kJ/mol relative to the reactant
C 1.80 0.22 -0.13
C 0.49 0.60 0.53
C -0.29 -0.47 1.26
C -1.60 -0.02 0.65
C -0.80 0.84 -0.35
C -0.67 0.21 -1.70
O -0.14 1.07 -2.60
O -0.96 -0.92 -1.99
C 0.07 -1.50 2.01
H 2.53 -0.06 0.62
H 1.66 -0.64 -0.79
H 2.20 1.05 -0.72
H 0.63 1.48 1.16
H -2.22 -0.80 0.22
H -2.20 0.60 1.33
H -1.08 1.88 -0.46
H -0.05 0.57 -3.42
H 1.11 -1.67 2.26
H -0.65 -2.21 2.38

Changing bonds at start, saddle and product (Å; atoms numbered as listed): O8–C9 1.44, 2.21, 4.17; C2–C5 3.63, 2.92, 1.58